Calculated relative energies of isomers, kcal/mol (gas phase, electronic energies; best shapes found; ±0.7 kcal/mol)

| isomer | energy |
|---|---|
| CNBCNC(=O)O | 0.0 |
| C[N+]1=C(O)NC[BH-]1O | 2.3 |
| CN(BCN)C(=O)O | 12.5 |
| CN1BCNC1(O)O | 14.9 |

| isomer | energy |
|---|---|
| CC[C@H](F)[C@@]12SCC[C@]1(C)S2 | 0.0 |
| CC[C@H](F)[C@@]1(S)SCC=C1C | 6.3 |
| CCC(F)C(=S)/C(C)=C\CS | 23.1 |
| CCC(F)[C-](S)[S+]1CC=C1C | 65.0 |